Isomers, calculated energies in kcal/mol (electronic energies, gas phase; best shapes found; ±0.6 kcal/mol)

CC1(O)NCC(Cl)=C1N  0.0
CC(=O)/C(N)=C(/Cl)CN  7.0
C/C(O)=C(N)/C(Cl)=C/N  12.8
C=C(O)/C(N)=C(/Cl)CN  17.6
C[C@]1(O)C(=N)[C@]1(Cl)CN  44.0

C=C(C)C(C)=C=NC  0.0
C/N=C1\CC1=C(C)C  21.3
C=C(C)C1=C(NC)C1  25.1
C=C(C)C(=C)[C]NC  27.1
CNC1=CC1=C(C)C  31.2
C=[NH+][C-]1CC1=C(C)C  52.7